Computed reactions, easiest found (gas phase, electronic energies; reactants and products apart; closed-shell steps only; machine-learned potential)

C=C(O)P(C)N.CNC(=O)P
→ CNC(O)(P)CC(=O)P(C)N: Ea = 24 ± 1 kcal/mol   ΔE = -6 ± 1 kcal/mol  (addition)
→ C=C(OC(O)(P)NC)P(C)N: Ea = 24 ± 1 kcal/mol   ΔE = 11 ± 1 kcal/mol  (addition)
→ C=C(OC(=O)P)P(C)N.CN: Ea = 32 ± 1 kcal/mol   ΔE = 9 ± 1 kcal/mol
→ CP(N)C(O)CCNC(=O)P: Ea = 87 ± 1 kcal/mol   ΔE = -22 ± 1 kcal/mol  (addition)

* * *

C[C@]12B[C@H]1O2.N#CC1=NC1=O
→ C/C([O-])=C\B[N+]1=C(C#N)C1=O: Ea = 10 ± 1 kcal/mol   ΔE = -64 ± 2 kcal/mol

* * *

OC=C=C(Cl)[C@H]1O[C@H]1O
→ O=CO/C=C(Cl)\C=C\O: Ea = 20 ± 1 kcal/mol   ΔE = -44 ± 1 kcal/mol
→ O=CO/C=C(Cl)\C=C/O: Ea = 23 ± 1 kcal/mol   ΔE = -44 ± 1 kcal/mol
→ O=CC(O)C(Cl)=C=CO: Ea = 39 ± 1 kcal/mol   ΔE = -16 ± 1 kcal/mol
→ O=C/C=C(\Cl)[C@H]1O[C@H]1O: Ea = 41 ± 1 kcal/mol   ΔE = -25 ± 1 kcal/mol  ([1,3] hydrogen shift)
→ O=C/C=C(Cl)\C(O)=C\O: Ea = 51 ± 1 kcal/mol   ΔE = -37 ± 1 kcal/mol
→ OC#C/C(Cl)=C\C(O)O: Ea = 56 ± 2 kcal/mol   ΔE = -6 ± 1 kcal/mol

* * *

C/C(N)=C/CO.NCC(N)SN
→ C[C@](N)(CCO)NS[C@@H](N)CN: Ea = 50 ± 1 kcal/mol   ΔE = -15 ± 1 kcal/mol  (addition)
→ C[C@H](N)[C@@H](CO)[C@](N)(CN)SN: Ea = 93 ± 1 kcal/mol   ΔE = -15 ± 1 kcal/mol  (addition)

* * *

C=C/C=C1/SC(=S)C1=O
→ S=C1SC2=C1OCC=C2: Ea = 32 ± 1 kcal/mol   ΔE = 15 ± 1 kcal/mol  (ring closure (ring of 6))
→ O=C1C(=S)C=CCC1=S: Ea = 60 ± 2 kcal/mol   ΔE = -5 ± 1 kcal/mol  ([1,5] shift of a group)

* * *

C[C@H]1CCN[C@H]1N
→ CC1C=NCC1.N: Ea = 57 ± 1 kcal/mol   ΔE = 8 ± 1 kcal/mol  (loss of ammonia)
→ CC1CCN=C1N.[H][H]: Ea = 75 ± 1 kcal/mol   ΔE = 14 ± 1 kcal/mol  (loss of hydrogen)
→ CC(CN)CC=N: Ea = 80 ± 1 kcal/mol   ΔE = 8 ± 1 kcal/mol
→ CCCC/N=C\N: Ea = 89 ± 1 kcal/mol   ΔE = 3 ± 1 kcal/mol
→ CCCCNC=N: Ea = 89 ± 1 kcal/mol   ΔE = 1 ± 1 kcal/mol
→ CC1(N)CCNC1: Ea = 109 ± 1 kcal/mol   ΔE = 1 ± 1 kcal/mol

* * *

S=C1C[C@H]2N[C@@]12CCl
→ [S-]C1=C(CCl)[NH+]=CC1: Ea = 22 ± 2 kcal/mol   ΔE = -21 ± 1 kcal/mol  (ring opening)
→ NC1(CCl)C=CC1=S: Ea = 59 ± 1 kcal/mol   ΔE = -12 ± 1 kcal/mol
→ S=C1CC=NC1CCl: Ea = 66 ± 1 kcal/mol   ΔE = -34 ± 1 kcal/mol
→ S=C1CC=C(CCl)N1: Ea = 68 ± 1 kcal/mol   ΔE = -47 ± 1 kcal/mol
→ S[C@@]12C[C@H]3N1[C@]32CCl: Ea = 70 ± 1 kcal/mol   ΔE = 24 ± 1 kcal/mol
→ SC1=C[C@H]2N[C@@]12CCl: Ea = 70 ± 1 kcal/mol   ΔE = 21 ± 1 kcal/mol

* * *

C[C@H]1CCC[C@@]1(C)[SiH3]
→ CCCCCC(C)=[SiH2]: Ea = 88 ± 2 kcal/mol   ΔE = 33 ± 1 kcal/mol
→ C[C@H]1CCC[C@H](C)[SiH2]1: Ea = 90 ± 2 kcal/mol   ΔE = -9 ± 1 kcal/mol

* * *

O=C=C=C(Br)OC(=O)CO
→ O=C(C#CBr)OC(=O)CO: Ea = 33 ± 1 kcal/mol   ΔE = 0 ± 1 kcal/mol  ([3,3] sigmatropic shift)
→ O=C=CC(=O)Br.O=C=CO: Ea = 33 ± 1 kcal/mol   ΔE = 10 ± 1 kcal/mol

* * *

C=N[C@]1(C)C[C@H]1Br
→ C=CC(C)(Br)N=C: Ea = 38 ± 1 kcal/mol   ΔE = -11 ± 1 kcal/mol
→ CC1=NCCC1Br: Ea = 42 ± 1 kcal/mol   ΔE = -36 ± 1 kcal/mol  ([1,3] shift of a group)
→ C/N=C(C)\C=C\Br: Ea = 48 ± 2 kcal/mol   ΔE = -12 ± 1 kcal/mol
→ C=C(Br)/C(C)=N\C: Ea = 49 ± 1 kcal/mol   ΔE = -10 ± 1 kcal/mol

* * *

CSC12C=C1C2.NSC=O
→ CSC1=CC(C(=O)SN)C1: Ea = 13 ± 1 kcal/mol   ΔE = -76 ± 1 kcal/mol
→ CS[C@]12C=C1[C@H]2OCSN: Ea = 36 ± 1 kcal/mol   ΔE = 4 ± 1 kcal/mol  (addition)

* * *

CC(C)/C=C/[N+](=O)OC(C)(C)C
→ COC(C)(C)[N+](=O)/C=C/C(C)C: Ea = 60 ± 1 kcal/mol   ΔE = -14 ± 1 kcal/mol
→ C/C=C\C=[N+](/OC)OC(C)(C)C: Ea = 69 ± 1 kcal/mol   ΔE = 2 ± 1 kcal/mol  ([1,5] shift of a group)